Isomers by computed energy, kcal/mol (gas phase, electronic energies; best shapes found)

isomer,energy
CCC(C=O)/C=C/C(F)(F)F,0.0
C=C(/C=C\CC(F)(F)F)OC,10.5 ± 0.8
C=C(C/C=C/C(F)(F)F)OC,13.5 ± 0.8
CO[C@@H]1C[C@H]1/C=C/C(F)(F)F,25.9 ± 0.8

isomer,energy
C=C(/C=C\CP(C)C)CCl,0.0
CP(C)C/C=C/C/C=C/Cl,1.9 ± 0.7
CP(C)/C=C/[C@@H]1C[C@H]1CCl,5.2 ± 0.7

isomer,energy
CC/C(CO)=C(\C)C=O,0.0
CCC(=C\O)/C(C)=C\O,3.5 ± 0.4
CC[C@@H]1[C@H](O)[C@@]1(C)C=O,6.5 ± 0.4
C=C(CO)/C(=C/O)CC,8.0 ± 0.4
C/C(=C/O)C1(CO)CC1,15.8 ± 0.4

isomer,energy
CCOCC(=O)C(C)O,0.0
C=C[C@@](O)(CO)[C@@H](C)O,7.3 ± 0.4
C[C@@H](O)[C@]1(O)CO[C@@H]1C,11.7 ± 0.4
C[C@H](O)[C@@]1([C@@H](C)O)CO1,12.1 ± 0.4

isomer,energy
CC[C@@H]1[C@@H]2C[C@](F)(Cl)[C@H]1CO2,0.0
CC[C@@H]1C=C[C@](F)(Cl)[C@H]1CO,2.3 ± 0.8
CC[C@@H]1C[C@H]2OC[C@@H]1[C@@]2(F)Cl,2.5 ± 0.8

isomer,energy
NC(=[OH+])[BH-](Br)CCO,0.0
[NH3+]C(=O)[BH-](Br)CCO,16.4 ± 0.6
N=C([OH2+])[BH-](Br)CCO,49.1 ± 0.6